Easiest reactions found, calculated (gas phase, electronic energies; products apart; closed-shell steps only)

product, reaction energy, barrier (kcal/mol)

# C=NC1(SC)CC=CCC1
C/N=C1/CC=CCC1.C=S	25.8 ± 0.7	42.8 ± 0.7
CS[C@@]12CC=C[C@@H](CN1)C2	-10.2 ± 0.7	48.9 ± 0.7
CS[C@@]12C=C[C@@H](CC1)CN2	-8.1 ± 0.7	60.3 ± 0.7
C=N[C@@]12CCC[C@@H](CS1)C2	-18.1 ± 0.7	95.5 ± 0.7
# N#COC(F)(F)F
N#CF.O=C(F)F	12.9 ± 0.5	78.4 ± 0.5
O=C=NC(F)(F)F	-27.8 ± 0.5	78.9 ± 0.6
F/N=C1/OC1(F)F	77.2 ± 0.5	138.9 ± 2.1
# CC1=C(F)N=NCC1C
C=N/N=C(F)\C(C)=C\C	7.0 ± 0.7	38.8 ± 0.6
C[C@@H]1C(F)=NN=C[C@@H]1C	-9.3 ± 0.6	39.7 ± 0.6
C[C@@H]1C=NN=C(F)[C@H]1C	-9.8 ± 0.6	39.8 ± 0.7
CC1=C(C)C(F)=NNC1	-11.6 ± 0.6	41.0 ± 0.7
C[C@@H]1C=NN2[C@H](F)[C@@]12C	7.3 ± 0.6	53.7 ± 0.6
C=C1C(F)=NNCC1C	-10.1 ± 0.6	55.2 ± 0.6
CC1=CCN(C)N=C1F	-5.5 ± 0.6	61.3 ± 0.7
C[C@@]12C[C@@H]1CNN=C2F	-2.8 ± 0.6	61.9 ± 0.8
C[C@@H]1CN2C[C@@H]1C(F)=N2	-1.8 ± 0.6	95.3 ± 2.1